Computed reactions, easiest found (gas phase, electronic energies; products apart, ions in contact; closed-shell steps only)

reactant: CC[C@@]1(O)O[C@@H]2C(=O)S[C@@H]21
product: CCC(=O)[C@H]1SC(=O)[C@H]1O
reaction energy: -0.66 ± 0.03 eV
barrier: 1.90 ± 0.03 eV

reactant: CC[C@@]1(O)O[C@@H]2C(=O)S[C@@H]21
product: CC[C@@]12OC(=O)[C@@H](O1)[C@@H]2S
reaction energy: 0.14 ± 0.03 eV
barrier: 1.95 ± 0.03 eV

reactant: CC[C@@]1(O)O[C@@H]2C(=O)S[C@@H]21
product: CCC(O)(C=S)OC=C=O
reaction energy: 1.21 ± 0.03 eV
barrier: 2.14 ± 0.03 eV

reactant: CC[C@@]1(O)O[C@@H]2C(=O)S[C@@H]21
product: CCC1(O)C=CO1.O=C=S
reaction energy: 0.30 ± 0.03 eV
barrier: 2.44 ± 0.03 eV

reactant: CC[C@@]1(O)O[C@@H]2C(=O)S[C@@H]21
product: CC[C@@]12O[C@H]3[C@@H]1S[C@@]3(O)O2
reaction energy: 1.11 ± 0.03 eV
barrier: 2.93 ± 0.03 eV

reactant: CC[C@@]1(O)O[C@@H]2C(=O)S[C@@H]21
product: CC[C@@]1(O)OC2=C(O)S[C@@H]21
reaction energy: 2.27 ± 0.03 eV
barrier: 4.16 ± 0.03 eV

reactant: CC(S)(CN)OC(=O)O
product: CC(=S)CN.O=C(O)O
reaction energy: 0.57 ± 0.03 eV
barrier: 1.08 ± 0.03 eV

reactant: CC(S)(CN)OC(=O)O
product: C/C(S)=C/N.O=C(O)O
reaction energy: 0.38 ± 0.03 eV
barrier: 1.70 ± 0.03 eV

reactant: CC(S)(CN)OC(=O)O
product: C=C(S)CN.O=C(O)O
reaction energy: 0.67 ± 0.03 eV
barrier: 1.76 ± 0.03 eV

reactant: CC(S)(CN)OC(=O)O
product: C/C(S)=C\N.O=C(O)O
reaction energy: 0.47 ± 0.03 eV
barrier: 1.91 ± 0.03 eV

reactant: CC(S)(CN)OC(=O)O
product: CC(O)(S)CNC(=O)O
reaction energy: -0.38 ± 0.03 eV
barrier: 1.97 ± 0.03 eV

reactant: CC(S)(CN)OC(=O)O
product: CC1(S)CNC(O)(O)O1
reaction energy: 0.34 ± 0.03 eV
barrier: 1.99 ± 0.03 eV

reactant: CC(S)(CN)OC(=O)O
product: CC1(S)CNC(=O)O1.O
reaction energy: 0.09 ± 0.03 eV
barrier: 2.27 ± 0.03 eV

reactant: COC(N)(O)CN
product: CO.NCC(N)=O
reaction energy: 0.04 ± 0.02 eV
barrier: 1.46 ± 0.02 eV

reactant: COC(N)(O)CN
product: COC(=O)CN.N
reaction energy: -0.07 ± 0.02 eV
barrier: 1.59 ± 0.02 eV

reactant: COC(N)(O)CN
product: COC(=N)CN.O
reaction energy: 0.40 ± 0.02 eV
barrier: 2.15 ± 0.02 eV

reactant: COC(N)(O)CN
product: CO.N=C(O)CN
reaction energy: 0.56 ± 0.02 eV
barrier: 2.37 ± 0.02 eV

reactant: COC(N)(O)CN
product: CO/C(N)=C/N.O
reaction energy: 0.89 ± 0.02 eV
barrier: 2.38 ± 0.02 eV

reactant: CS/C([O-])=N\COC(F)(F)F
product: C=NC(=O)SC.[O-]C(F)(F)F
reaction energy: -0.19 ± 0.03 eV
barrier: 0.09 ± 0.03 eV

reactant: CS/C([O-])=N\COC(F)(F)F
product: CO/C([S-])=N/COC(F)(F)F
reaction energy: 0.21 ± 0.03 eV
barrier: 2.75 ± 0.03 eV

reactant: CC(C)=CCC(C)C
product: C=CC.C=CC(C)C
reaction energy: 1.20 ± 0.01 eV
barrier: 2.73 ± 0.01 eV

reactant: CC(C)=CCC(C)C
product: CC(C)[C@H]1C[C@H](C)C1
reaction energy: 0.24 ± 0.01 eV
barrier: 4.50 ± 0.02 eV

reactant: C=C(CC)C(C)(N)C=N
product: C=C(C=N)C(=C)CC.N
reaction energy: 0.58 ± 0.03 eV
barrier: 2.93 ± 0.03 eV

reactant: C=C(CC)C(C)(N)C=N
product: C=CCC.CC(=N)C=N
reaction energy: 0.69 ± 0.03 eV
barrier: 4.39 ± 0.03 eV

reactant: C/C=C(/C)SC(C)OC
product: C=COC.CCC(C)=S
reaction energy: 0.86 ± 0.03 eV
barrier: 1.95 ± 0.03 eV

reactant: C=C(C)CC[C@@]1(CN)S[C@H]1C
product: C=C(C)CC/C(CN)=C(\C)S
reaction energy: 0.23 ± 0.03 eV
barrier: 2.38 ± 0.09 eV

reactant: C=C(C)CC[C@@]1(CN)S[C@H]1C
product: C=C(C)CCC(=S)C(C)CN
reaction energy: 0.13 ± 0.03 eV
barrier: 2.60 ± 0.03 eV

reactant: C=C(C)CC[C@@]1(CN)S[C@H]1C
product: C=CC(S)(CN)CCC(=C)C
reaction energy: 0.38 ± 0.03 eV
barrier: 2.76 ± 0.03 eV

reactant: C=C(C)CC[C@@]1(CN)S[C@H]1C
product: C=C(C)C/C=C(/CN)C(C)S
reaction energy: 0.35 ± 0.03 eV
barrier: 2.81 ± 0.03 eV